Calculated relative energies of isomers, eV (electronic energies, gas phase; best shapes found; machine-learned potential, ±0.015 eV)

| isomer | energy |
|---|---|
| N=C/C=N/F | 0.00 |
| [C-]#[N+]CNF | 0.72 |
| FNC1C=N1 | 1.51 |
| [CH]/N=C\NF | 2.07 |
| [CH]/N=C/NF | 2.07 |